Calculated start, saddle point and product (gas phase, electronic energies; ±1.3 kcal/mol)

CN1CC(=C=C=N)O1 → C=NC.N=C=C=C=O (retro-[2+2] cycloaddition)

Start (Å)
C -1.25 -2.13 -0.51
N -1.02 -0.80 -1.05
C -1.11 0.27 -0.02
C 0.36 0.46 -0.20
C 1.31 1.27 0.20
C 2.15 2.12 0.64
N 2.88 2.99 1.13
O 0.46 -0.59 -1.07
H -0.74 -2.29 0.44
H -2.32 -2.24 -0.38
H -0.91 -2.86 -1.24
H -1.74 1.11 -0.32
H -1.40 -0.09 0.97
H 3.85 2.94 0.85

Saddle point (Å), 24 kcal/mol above the start
C -1.36 -2.12 -0.53
N -1.22 -0.80 -1.09
C -1.08 0.24 -0.07
C 0.42 0.36 -0.19
C 1.28 1.27 0.29
C 2.18 2.08 0.69
N 2.96 2.88 1.20
O 0.82 -0.62 -0.91
H -0.81 -2.25 0.40
H -2.42 -2.26 -0.33
H -1.04 -2.86 -1.26
H -1.60 1.15 -0.35
H -1.39 -0.08 0.93
H 3.77 3.18 0.67

Product (Å), -43 kcal/mol from the start
C -1.16 -1.88 0.59
N -0.85 -0.48 0.33
C -0.57 0.24 1.33
C 1.35 -0.38 -1.72
C 1.79 0.79 -1.44
C 1.40 1.98 -1.14
N 1.08 3.07 -0.72
O 1.08 -1.49 -1.98
H -1.10 -2.13 1.66
H -2.16 -2.09 0.23
H -0.46 -2.50 0.03
H -0.35 1.29 1.19
H -0.54 -0.15 2.35
H 1.02 3.91 -1.27

Bond lengths, start to saddle to product (Å; atoms in order): N2–O8 1.50, 2.05, 3.17; C3–C4 1.50, 1.51, 3.66